Calculated start, saddle point and product (electronic energies, gas phase; from a machine-learned potential, ±0.7 kcal/mol)

CC#CSCN(C)NC → C/[C-]=C1\SC[N+]1(C)NC (ring closure (ring of 4))

Start (Å)
C 1.6 1.6 3.3
C 0.9 0.5 2.7
C 0.3 -0.4 2.2
S -0.5 -1.7 1.5
C 0.2 -1.8 -0.2
N -0.3 -1.0 -1.2
C -1.7 -1.3 -1.5
N -0.0 0.4 -0.9
C 0.0 1.1 -2.1
H 2.6 1.3 3.6
H 1.0 2.0 4.2
H 1.7 2.4 2.6
H 1.3 -1.6 -0.0
H 0.1 -2.9 -0.5
H -2.0 -0.7 -2.3
H -2.3 -1.0 -0.6
H -1.9 -2.3 -1.7
H -0.7 0.7 -0.3
H 0.8 0.8 -2.8
H -0.9 1.1 -2.7
H 0.2 2.2 -1.9

Saddle point (Å), 44.8 kcal/mol above the start
C -0.2 1.2 3.2
C -0.2 0.7 1.8
C -0.1 -0.4 1.3
S 0.0 -2.2 1.4
C 0.6 -2.0 -0.3
N 0.1 -0.6 -0.4
C -1.3 -0.5 -1.0
N 1.0 0.4 -0.8
C 0.8 0.9 -2.2
H 0.8 1.2 3.6
H -0.9 0.6 3.8
H -0.6 2.3 3.2
H 1.7 -2.0 -0.4
H 0.1 -2.7 -1.0
H -1.3 -0.7 -2.0
H -1.7 0.5 -0.8
H -1.9 -1.3 -0.5
H 0.9 1.1 -0.1
H 1.0 0.1 -2.9
H -0.1 1.3 -2.4
H 1.6 1.6 -2.3

Product (Å), 43.9 kcal/mol from the start
C -0.1 1.1 3.2
C -0.1 0.8 1.7
C -0.1 -0.3 1.2
S -0.2 -2.2 1.4
C 0.4 -2.0 -0.3
N 0.0 -0.5 -0.3
C -1.3 -0.4 -1.0
N 1.1 0.3 -0.8
C 0.9 0.8 -2.2
H 0.7 1.7 3.5
H -0.2 0.2 3.8
H -1.0 1.7 3.4
H 1.5 -2.0 -0.3
H -0.1 -2.6 -1.0
H -1.3 -0.6 -2.0
H -1.6 0.7 -0.8
H -2.0 -1.0 -0.4
H 1.0 1.1 -0.2
H 0.9 -0.1 -2.9
H -0.0 1.3 -2.4
H 1.7 1.4 -2.4

Changing bonds at start, saddle and product (Å; atoms numbered as listed): C3–N6 3.47, 1.68, 1.55